Lowest calculated barriers found (gas phase, no zero-point energy; relative to separate molecules; products apart, ions in contact; closed-shell steps only)

# CCCC(C)(O)CC=S
* C=CS.CCCC(C)=O, ΔE = 0.54 ± 0.03 eV, activation energy 1.45 ± 0.03 eV
* C[C@H]1C[C@](C)(O)C[C@@H]1S, ΔE = -0.69 ± 0.03 eV, activation energy 2.36 ± 0.03 eV
* C=C(CC=S)CCC.O, ΔE = 0.69 ± 0.03 eV, activation energy 3.12 ± 0.03 eV  (loss of water)
* CCCC1(C)CCSO1, ΔE = 0.03 ± 0.03 eV, activation energy 3.26 ± 0.03 eV
* CC=S.CCCC(C)=O, ΔE = 0.42 ± 0.03 eV, activation energy 3.56 ± 0.03 eV
* C.CCCC(=O)CC=S, ΔE = 0.40 ± 0.03 eV, activation energy 3.78 ± 0.03 eV  (loss of methane)
* CC(=O)CC=S.CCC, ΔE = 0.51 ± 0.03 eV, activation energy 3.81 ± 0.03 eV
# CCSC(=O)SNC
* C=C.CNSC(O)=S, ΔE = 1.35 ± 0.02 eV, activation energy 2.40 ± 0.02 eV  (loss of ethylene)
* C=N.CCSC(O)=S, ΔE = 0.86 ± 0.02 eV, activation energy 2.60 ± 0.02 eV
* CCSC1(O)SN1C, ΔE = 1.23 ± 0.02 eV, activation energy 2.90 ± 0.03 eV
* CC[S+]=C=O.CN[S-], ΔE = 2.39 ± 0.09 eV, activation energy 2.99 ± 0.09 eV  (dissociation)
* C=C.CNSC(=O)S, ΔE = 1.21 ± 0.02 eV, activation energy 3.16 ± 0.02 eV  (loss of ethylene)
# CC(/C(=C\N)SCN)N(C)C
* C=N.CC(/C(S)=C\N)N(C)C, ΔE = 0.97 ± 0.03 eV, activation energy 2.19 ± 0.03 eV
* C.CN(C)/C=C(\C=N)SCN, ΔE = 0.65 ± 0.03 eV, activation energy 2.68 ± 0.03 eV  (loss of methane)
* C[C@H]([C@H](C=N)SCN)N(C)C, ΔE = 0.25 ± 0.03 eV, activation energy 3.39 ± 0.03 eV
# C/C=C(\SC)C(P)/C(C)=C/Cl
* CC[C@]1(SC)P[C@@H]1/C(C)=C/Cl, ΔE = -0.18 ± 0.03 eV, activation energy 2.30 ± 0.09 eV
* C.C=CC(=S)C(P)/C(C)=C/Cl, ΔE = 0.73 ± 0.03 eV, activation energy 2.99 ± 0.03 eV  (loss of methane)
* CS[C@H]1C(P)=C(C)[C@@H](Cl)[C@H]1C, ΔE = -0.96 ± 0.03 eV, activation energy 3.26 ± 0.03 eV
* CS[C@H]1[C@H](C)C(Cl)=C(C)[C@H]1P, ΔE = -0.93 ± 0.03 eV, activation energy 4.23 ± 0.04 eV
# CC1=C(N(C)C)CC(C)N1
* C=CCC(C(C)=N)N(C)C, ΔE = 0.54 ± 0.03 eV, activation energy 2.97 ± 0.03 eV
# C=C(N)CCN.O=c1socc1F
* N=C(CCN)CC1(O)SOC=C1F, ΔE = -0.24 ± 0.04 eV, activation energy 1.06 ± 0.04 eV  (addition)
* N=C(CCN)CC1(F)COSC1=O, ΔE = -0.96 ± 0.04 eV, activation energy 1.54 ± 0.04 eV  (addition)
* C=C(CCN)NC(=O)/C(F)=C\OS, ΔE = -0.15 ± 0.04 eV, activation energy 1.60 ± 0.04 eV
* N=C(CCN)C[C@H]1OSC(=O)[C@@H]1F, ΔE = -0.87 ± 0.04 eV, activation energy 1.66 ± 0.04 eV  (addition)
* N=C(CCN)COC1SOC=C1F, ΔE = 0.45 ± 0.04 eV, activation energy 2.68 ± 0.10 eV  (addition)